Computed reactions and barriers (gas phase, electronic energies; reactants and products apart; from a machine-learned potential, ±0.5 kcal/mol)

reactant: C=C([SH:1])[C:2](NC)=[CH2:3]
product: C=C1[S:1][C:2]1(NC)[CH3:3]
bonds: broken S1-H4; formed S1-C2, C3-H4
barrier: 27.3 kcal/mol
reaction energy: +4.1 kcal/mol

reactant: CNC(C(S)=[CH2:1])=[CH2:2]
product: CNC1=C(S)[CH2:1][CH2:2]1
bonds: formed C1-C2
barrier: 40.2 kcal/mol
reaction energy: +5.9 kcal/mol

reactant: C=C(NC)C(=[CH2:1])[SH:2]
product: C=C(NC)C([CH3:1])=[S:2]
bonds: broken S2-H3; formed C1-H3
barrier: 56.0 kcal/mol
reaction energy: -2.1 kcal/mol

reactant: C[NH:4]C(C(=[CH2:1])[SH:2])=[CH2:3]
product: C[NH2+:4]C1=C([S-:2])[CH2:1][CH2:3]1
bonds: broken S2-H5; formed C1-C3, N4-H5
barrier: 62.4 kcal/mol
reaction energy: +28.3 kcal/mol

reactant: C=C(S)C(=[CH2:1])[NH:2]C
product: C=C(S)/C([CH3:1])=[N:2]\C
bonds: broken N2-H3; formed C1-H3
barrier: 62.7 kcal/mol
reaction energy: -0.8 kcal/mol


reactant: C[N:1]=[N+]=[N-:2].[CH2:3]=[PH:4]
product: C[N:1]1N=[N:2][CH2:3][PH:4]1
bonds: formed N1-P4, N2-C3
barrier: 5.1 kcal/mol
reaction energy: -37.5 kcal/mol

reactant: C[N:1]=[N+]=[N-:2].[CH2:3]=[PH:4]
product: C[N:1]1N=[N:2][PH:4][CH2:3]1
bonds: formed N1-C3, N2-P4
barrier: 8.2 kcal/mol
reaction energy: -33.5 kcal/mol

reactant: C=[PH:3].C[N:1]=[N+]=[N-:2]
product: C=[PH:3]1[N:1](C)N=[N:2]1
bonds: formed N1-P3, N2-P3
barrier: 21.5 kcal/mol
reaction energy: +0.5 kcal/mol

reactant: C[N:1]=[N+:2]=[N-].[CH2:3]=[PH:4]
product: C[N:1]1[CH2:3][PH:4]1.N#[N:2]
bonds: broken N1-N2; formed N1-C3, N1-P4
barrier: 25.1 kcal/mol
reaction energy: -67.5 kcal/mol